Lowest calculated barriers found (gas phase, no zero-point energy; reactants and products apart; closed-shell steps only)

reaction, barrier, reaction energy (kJ/mol)
CCC(=S)N(C)CN -> C=N.CC/C(S)=N\C | 170 ± 2 | 135 ± 2
CCC(=S)N(C)CN -> C/C=C(\S)N(C)CN | 254 ± 2 | 71 ± 2
CCC(=S)N(C)CN -> C=NC.CCC(N)=S | 274 ± 2 | 75 ± 2
CCC(=S)N(C)CN -> CC/C(=N/CN)SC | 367 ± 9 | 35 ± 2
CCC(=S)N(C)CN -> CCC1SNCN1C | 386 ± 9 | 52 ± 3
CNCN(C)O.O=C(F)SSF -> CN(O)CN(C)C(O)(F)SSF | 110 ± 4 | -46 ± 4
CNCN(C)O.O=C(F)SSF -> CNCN(C)OC(O)(F)SSF | 156 ± 4 | -33 ± 4
CNCN(C)O.O=C(F)SSF -> CN(O)CNCSSC(=O)F.F | 226 ± 9 | -113 ± 4
CC1CCCN=C1O -> CC1CCCNC1=O | 137 ± 2 | -43 ± 2
CC1CCCN=C1O -> C=C.C=N/C(O)=C/C | 294 ± 2 | 237 ± 2
CC1CCCN=C1O -> CCCCCN=C=O | 363 ± 2 | 15 ± 2
CC1CCCN=C1O -> CC1=C=NCCC1.O | 379 ± 3 | 266 ± 2
CC(=C=C(C)C(C)N)CO -> C=CN.CC#CC(C)CO | 245 ± 3 | 89 ± 3
CC(=C=C(C)C(C)N)CO -> C=O.CC=C=C(C)C(C)N | 358 ± 3 | 89 ± 3
C[BH-](C)OC(=[OH+])CP(C)C -> C.CBOC(=O)CP(C)C | 84 ± 3 | -56 ± 3
C[BH-](C)OC(=[OH+])CP(C)C -> C=C(O)OB(C)C.CPC | 176 ± 3 | 27 ± 3
C[BH-](C)OC(=[OH+])CP(C)C -> CBC.CP(C)C=C(O)O | 345 ± 3 | 144 ± 3
C[BH-](C)OC(=[OH+])CP(C)C -> C=PC.C[BH-](C)OC(C)=[OH+] | 414 ± 3 | 181 ± 3
BC(C)(C)C(O)CF -> [BH3-]C(C)(C)C(=[OH+])CF | 91 ± 2 | 61 ± 2
BC(C)(C)C(O)CF -> C=CO.CC(C)BF | 116 ± 2 | -129 ± 2
BC(C)(C)C(O)CF -> CC(O)C(C)(C)BF | 190 ± 2 | -226 ± 2
BC(C)(C)C(O)CF -> BC(C)(C)C(=C)O.F | 286 ± 2 | 49 ± 2
BC(C)(C)C(O)CF -> BC(C)(C)/C=C/F.O | 329 ± 2 | 66 ± 2
C=CC1(S)CNC/C1=C/F -> CC1CNC/C(=C/F)C1=S | 232 ± 3 | -40 ± 3
C=CC1(S)CNC/C1=C/F -> C=CC1=CNC/C1=C/F.S | 249 ± 9 | 45 ± 3
C=CC1(S)CNC/C1=C/F -> F[C@@H]1C[C@H]2[C@@]13CNC[C@]23S | 250 ± 9 | 24 ± 3
C=CC1(S)CNC/C1=C/F -> C=C[C@@]12CNC[C@]1(CF)S2 | 263 ± 3 | -45 ± 3
C=CC1(S)CNC/C1=C/F -> C=C/C(S)=C(/CF)CN=C | 296 ± 3 | 42 ± 3
C=CC1(S)CNC/C1=C/F -> C=CC(=S)CNC/C=C/F | 307 ± 3 | 47 ± 3
C=CC1(S)CNC/C1=C/F -> C=CC(=S)/C(=C\F)CNC | 321 ± 3 | 46 ± 3
C=CC[SiH2]C.N/C=C(/F)P1NO1 -> C[SiH2]CCCC(F)(C=N)P1NO1 | 166 ± 4 | -92 ± 4